Computed reactions, easiest found (gas phase, no zero-point energy; reactants and products apart; closed-shell steps only; machine-learned potential)

**C[C@H](C[C@@H](O)[C@@H](C)S)[SiH2]N**

| product | barrier (kcal/mol) | reaction energy (kcal/mol) | kind |
|---|---|---|---|
| CCC[C@@H](O[SiH2]N)[C@@H](C)S | 61.7 ± 0.7 | -24.9 ± 0.7 |  |
| C[C@H](CC[C@@H](C)S)[Si@@H](N)O | 69.6 ± 0.7 | -41.0 ± 0.7 |  |
| C[C@H](/C=C\[C@@H](C)S)[SiH2]N.O | 76.0 ± 0.7 | 14.5 ± 0.7 | loss of water |
| CC(CCO)[SiH2]N.CC=S | 81.2 ± 0.7 | 28.5 ± 0.7 |  |
| C=CC[C@@H](O)[C@@H](C)S.N[SiH3] | 81.8 ± 0.7 | 33.6 ± 0.7 |  |
| CCC[C@@H](O)[C@@H](C)S.N=[SiH2] | 85.1 ± 0.7 | 51.0 ± 0.7 |  |
| CC(C)[SiH2]N.CC(S)C=O | 89.9 ± 0.7 | 16.6 ± 0.7 |  |
| CC(CC=O)[SiH2]N.CCS | 93.2 ± 0.7 | 17.1 ± 0.7 |  |

---

**CC1CSN(C)C(=S)O1**

| product | barrier (kcal/mol) | reaction energy (kcal/mol) | kind |
|---|---|---|---|
| CC1C[S+]1N(C)C([O-])=S | 47.2 ± 0.7 | 31.1 ± 0.6 | [1,4] shift of a group |
| C=CCSN(C)C(O)=S | 56.5 ± 0.6 | 3.1 ± 0.6 |  |
| C/C=C/SN(C)C(=O)S | 59.8 ± 0.6 | -2.9 ± 0.6 |  |
| CNC(=S)OC(C)C=S | 68.0 ± 0.6 | -3.1 ± 0.6 |  |
| C/C=C/SN(C)C(O)=S | 69.4 ± 0.6 | 1.3 ± 0.6 |  |
| CC(=O)CSN(C)C=S | 77.2 ± 0.7 | 1.1 ± 0.6 |  |
| CCC1OC(=S)N(C)S1 | 78.5 ± 0.6 | -2.4 ± 0.6 |  |

---

**C/C=C/C(=N)S.CC1(N)C=CC1**

| product | barrier (kcal/mol) | reaction energy (kcal/mol) | kind |
|---|---|---|---|
| CC[C@@H](C(=N)S)[C@H]1C=C[C@]1(C)N | 42.0 ± 0.8 | -21.1 ± 0.8 | addition |

---

**O=CC1=COC1=S**

| product | barrier (kcal/mol) | reaction energy (kcal/mol) | kind |
|---|---|---|---|
| O=CC(=C=S)C=O | 3.0 ± 0.5 | -22.2 ± 0.5 | ring opening |
| C#CC=O.O=C=S | 45.3 ± 0.6 | -14.7 ± 0.5 | retro-[2+2] cycloaddition |
| O=C([S-])C1=C[O+]=C1 | 69.9 ± 0.5 | 47.5 ± 2.1 | [1,5] shift of a group |

---

**C=C[C@@H]1CC(=O)[C@@]1(C)N**

| product | barrier (kcal/mol) | reaction energy (kcal/mol) | kind |
|---|---|---|---|
| C/C=C/CC(=O)C(C)=N | 47.1 ± 0.6 | -8.8 ± 0.7 |  |
| C=CCCC(=O)C(C)=N | 83.2 ± 0.6 | -7.0 ± 0.7 |  |

---

**CC[C@@]1(C)OOP(C)[C@H]2O[C@H]21**

| product | barrier (kcal/mol) | reaction energy (kcal/mol) | kind |
|---|---|---|---|
| CCC1(C)OOP(C)CC1=O | 58.4 ± 2.1 | -27.0 ± 0.8 |  |